Loss of methanol: 12 computed examples (gas phase, electronic energies; products apart; closed-shell steps only; from a machine-learned potential, ±0.7 kcal/mol)

(reaction energy; kcal/mol)
CO[C@@H](NC=O)[C@@H](Br)/N=C/N>>CO.N/C=N/C(Br)/C=N/C=O  29.5
CCON1C[C@@H]2OC[C@@]21OC>>CCON1CC2OC=C21.CO  56.5
CO[C@@](CO)(CS)[C@H](C)Cl>>CC(Cl)/C(=C\S)CO.CO  16.6
C=C(CSC)OC>>C#CCSC.CO  36.0
COC(C)(C)C(N=O)C(C)=O>>C=C(C)C(N=O)C(C)=O.CO  18.8
C#CC(N)(OC)C(C)C>>C#CC(=N)C(C)C.CO  11.1
COC(C=N)PCl>>CO.N=C/C=P/Cl  7.7
COC(N)CN>>CO.N=CCN  17.8
CO[C@@](CO)(CS)[C@H](C)Cl>>C/C(Cl)=C(/CO)CS.CO  15.9
C=C(OC)C1(C)NCCSS1>>C#CC1(C)NCCSS1.CO  36.5
CN[C@@H](O)[C@@](O)(C#CN)OC>>CN/C(O)=C(/O)C#CN.CO  15.0
CCC(N)(C[SiH2]CN)OC>>C/C=C(\N)C[SiH2]CN.CO  16.9